Easiest reactions found, calculated (gas phase, no zero-point energy; relative to separate molecules; from a machine-learned potential)

reaction, barrier, reaction energy (kJ/mol)
C#CC1CN1.C=[N+](C)[O-] >> CN1CC=C(C2CN2)O1  52 ± 3  -199 ± 3
C#CC1CN1.C=[N+](C)[O-] >> C#CC1CN1CN(C)O  111 ± 3  -71 ± 3
C#CC1CN1.C=[N+](C)[O-] >> C#CC(C=N)ON(C)C  226 ± 9  -109 ± 3